Computed activation energies (electronic energies, gas phase; relative to the pair in contact; machine-learned potential, ±0.018 eV)

Start: C=C=CC(C)C.C=[NH2+]

| product | barrier (eV) |
|---|---|
| C#CC(C[NH3+])C(C)C | 0.52 |

Start: C=C=CF.C=[NH2+]

| product | barrier (eV) |
|---|---|
| C#CC(F)C[NH3+] | 0.73 |
| C=N.[CH2+]/C=C/F | 0.92 |
| [NH3+]CCC#CF | 1.18 |
| C=C=C[NH2+]CF | 1.58 |
| C=[NH+]C(=C)CF | 1.77 |
| C[NH2+]CC#CF | 1.82 |

Start: C=C=CCF.C=[NH2+]

| product | barrier (eV) |
|---|---|
| C#CC(C[NH3+])CF | 0.97 |

Start: C=C=COC.C=[NH2+]

| product | barrier (eV) |
|---|---|
| C=C/C=[O+]\C.C=N | 0.33 |
| COC#CCC[NH3+] | 0.80 |
| C=C=COCC[NH3+] | 2.60 |

Start: C=C=C.C=[NH2+]

| product | barrier (eV) |
|---|---|
| C#CCC[NH3+] | 0.52 |
| C=C([CH2+])CN | 0.63 |
| C=C(C)C=[NH2+] | 1.02 |
| C=[NH+]C(=C)C | 1.17 |
| C#CC[NH2+]C | 1.28 |

Start: C=C=CCC#N.C=[NH2+]

| product | barrier (eV) |
|---|---|
| C#CC(C[NH3+])CC#N | 0.58 |
| C=[NH+]C(=C)CCC#N | 1.25 |

Start: C=C=CC(C)C.C[O-]

| product | barrier (eV) |
|---|---|
| CO.[CH-]=C=CC(C)C | 0.02 |
| C=[C-]C=C(C)C.CO | 0.32 |
| C=[C-]C(OC)C(C)C | 0.54 |

Start: C=C=CF.C[O-]

| product | barrier (eV) |
|---|---|
| CO.[CH2-]C#CF | 0.01 |
| CO.[CH-]=C=CF | 0.02 |